[R]C=C with hydrogen bromide (addition): computed barriers against R (electronic energies, gas phase; relative to separate molecules; lowest routes found)

R = allyl: Br.C=CCC=C → C=CCC(C)Br

barrier, kcal/mol
Br.C=CC(=O)O → CC(Br)C(=O)O: 41 ± 1
Br.C=CS(C)(=O)=O → CC(Br)S(C)(=O)=O: 40 ± 1
Br.C=CC#N → CC(Br)C#N: 42 ± 2
Br.C=Cc1ccc(F)cc1 → CC(Br)c1ccc(F)cc1: 27 ± 1
Br.C=CC(C)=O → CC(=O)C(C)Br: 37 ± 1
Br.C=Cc1ccc(C(F)(F)F)cc1 → CC(Br)c1ccc(C(F)(F)F)cc1: 30 ± 1
Br.C=CBr → CC(Br)Br: 36 ± 1
Br.C#CCC=C → C#CCC(C)Br: 33 ± 1
Br.C=C → CCBr: 36 ± 1
Br.C=CCC=C → C=CCC(C)Br: 30 ± 1
Br.C=CF → CC(F)Br: 33 ± 1
Br.C=CCc1ccccc1 → CC(Br)Cc1ccccc1: 29 ± 1
Br.C=CC1CO1 → C[C@H](Br)[C@H]1CO1: 33 ± 1
Br.C=Cc1cccs1 → CC(Br)c1cccs1: 25 ± 1
Br.C=CC1CC1 → CC(Br)C1CC1: 24 ± 1